Computed barriers and reaction energies (electronic energies, gas phase; relative to separate molecules; products apart, ions in contact; machine-learned potential, ±0.6 kcal/mol)

CC(=O)[CH:2](C[O-:1])[Cl:3] → CC(=O)[CH:2]1C[O:1]1.[Cl-:3] (loss of chloride): broken C2–Cl3; formed O1–C2; activation energy 5.6 kcal/mol, ΔE -15.5 kcal/mol

O=C(C(Cl)C[O-:1])[CH3:2] → [O-]C(C(Cl)C[OH:1])=[CH2:2] ([1,5] hydrogen shift): broken C2–H3; formed O1–H3; activation energy 6.8 kcal/mol, ΔE -11.4 kcal/mol

CC(=O)[CH:2](Cl)[CH2:1][O-] → C/C([O-])=[CH:2]/Cl.O=[CH2:1] (dissociation): broken C1–C2; activation energy 8.3 kcal/mol, ΔE 6.7 kcal/mol

C[C:3](=O)[CH:2](Cl)C[O-:1] → C[C:3](=O)[O:1]C[CH-:2]Cl ([1,3] shift of a group): broken C2–C3; formed O1–C3; activation energy 22.7 kcal/mol, ΔE 14.9 kcal/mol

CC(=O)[CH:2](Cl)C[O-:1] → C/C([O-])=[C:2](/Cl)C[OH:1] ([1,3] hydrogen shift): broken C2–H3; formed O1–H3; activation energy 26.9 kcal/mol, ΔE -5.8 kcal/mol

CC1=[CH:1][C:2](C)([Cl:3])N=C1 → CC1=CN=[C:2](C)[CH:1]1[Cl:3] ([1,5] shift of a group): broken C2–Cl3; formed C1–Cl3; activation energy 29.8 kcal/mol, ΔE 0.4 kcal/mol

CC1=[CH:1][C:2](Cl)([CH3:3])N=C1 → CC1=CN=[C:2](Cl)[CH:1]1[CH3:3] ([1,5] shift of a group): broken C2–C3; formed C1–C3; activation energy 45.5 kcal/mol, ΔE -0.3 kcal/mol

CC1=C[C:1](Cl)([CH3:2])[N:3]=C1 → Cc1c[c:1](Cl)[n:3]([CH3:2])c1 ([1,5] shift of a group): broken C1–C2; formed C2–N3; activation energy 54.7 kcal/mol, ΔE -5.8 kcal/mol

C[C:2]1([Cl:3])C=C([CH3:1])C=N1 → C[C:2]1=CC(=[CH2:1])C=N1.[ClH:3] (loss of hydrogen chloride): broken C1–H4, C2–Cl3; formed Cl3–H4; activation energy 62.0 kcal/mol, ΔE 15.2 kcal/mol

CC1=C[C:1]([CH3:2])([Cl:3])[N:4]=[CH:5]1 → CC1=C[C:1](=[CH2:2])[NH:4][CH:5]1[Cl:3] (rearrangement): broken C1–Cl3, C2–H6; formed Cl3–C5, N4–H6; activation energy 67.1 kcal/mol, ΔE -1.1 kcal/mol

CC1=[CH:1]C(Cl)([CH3:2])[N:3]=C1 → CC1=C[N:3]2C(Cl)([CH2:1]1)[CH2:2]2 (rearrangement): broken C2–H4; formed C1–H4, C2–N3; activation energy 72.9 kcal/mol, ΔE 22.3 kcal/mol

C1=[C:2]=C([OH:1])NNC1 → C1=[CH:2]C(=[O:1])NNC1 ([1,3] hydrogen shift): broken O1–H3; formed C2–H3; activation energy 16.0 kcal/mol, ΔE -53.3 kcal/mol

OC1=C=[CH:1][CH2:2][NH:3][NH:4]1 → OC(C#[CH:1])=[NH:4].[CH2:2]=[NH:3] (retro-[4+2] cycloaddition): broken C1–C2, N3–N4; activation energy 29.1 kcal/mol, ΔE -10.4 kcal/mol

CC(F)[C:1]#[C:2]F.O=C1C/[C:3]1=C/[OH:4] → C[C@@H](F)/[C:1](=[CH:2]\F)[C@@:3]1(C=[O:4])CC1=O (addition): broken O4–H5; formed C1–C3, C2–H5; activation energy 28.5 kcal/mol, ΔE -71.6 kcal/mol

CC(F)[C:1]#[C:2]F.O=C1C/[C:3]1=C/[OH:4] → C[C@@H](F)/[C:1](=[CH:2]\F)[C@:3]1(C=[O:4])CC1=O (addition): broken O4–H5; formed C1–C3, C2–H5; activation energy 30.0 kcal/mol, ΔE -71.6 kcal/mol

CC1=C[C@@H:1](S)[C@H:2]1[SiH3] → CC(/C=[CH:1]/S)=[CH:2]/[SiH3] (ring opening): broken C1–C2; activation energy 26.4 kcal/mol, ΔE -9.8 kcal/mol

C[C:1]1=[CH:2][C@@H](S)[C@H]1[SiH3:3] → C[C@@:1]12[C@@H]([C@H](S)[CH2:2]1)[SiH2:3]2 (rearrangement): broken Si3–H4; formed C1–Si3, C2–H4; activation energy 55.9 kcal/mol, ΔE 10.0 kcal/mol

C[C:1]1=[CH:2][C@@H]([SH:3])[C@H]1[SiH3] → C[C@H:1]1[C@H]([SiH3])[C@H]2[C@@H:2]1[S:3]2 (rearrangement): broken S3–H4; formed C1–H4, C2–S3; activation energy 60.8 kcal/mol, ΔE 0.0 kcal/mol

[SiH3][C@H]1C([CH3:1])=C[C@H:2]1[SH:3] → [SH2:3].[SiH3]C1C(=[CH2:1])C=[CH:2]1 (loss of hydrogen sulfide): broken C1–H4, C2–S3; formed S3–H4; activation energy 63.6 kcal/mol, ΔE 23.8 kcal/mol

CC1=C[C@@H:1]([SH:2])[C@H:3]1[SiH3] → C/C(=C/[CH:1]=[S:2])[CH2:3][SiH3] (rearrangement): broken C1–C3, S2–H4; formed C3–H4; activation energy 64.6 kcal/mol, ΔE -13.5 kcal/mol

COC1=C(N)[CH2:1][C:2]1(C)Cl → CO/C(C(N)=[CH2:1])=[C:2](/C)Cl (ring opening): broken C1–C2; activation energy 34.6 kcal/mol, ΔE -1.5 kcal/mol

CC1(Cl)CC([NH2:2])=C1[O:1]C → CC1(Cl)CC([NH-:2])=C1[OH+:1]C ([1,4] hydrogen shift): broken N2–H3; formed O1–H3; activation energy 65.9 kcal/mol, ΔE 59.3 kcal/mol

COC1=[C:1]([NH2:2])[CH2:3]C1(C)Cl → COC(C(C)(Cl)[CH3:3])=[C:1]=[NH:2] (rearrangement): broken C1–C3, N2–H4; formed C3–H4; activation energy 95.4 kcal/mol, ΔE 8.5 kcal/mol

C[C@@H](Cl)O[C@:2](C)(C#[CH:1])[S:3][CH3:4] → CC(Cl)O[C:2](C)=C=[CH2:1].[S:3]=[CH2:4] (fragmentation): broken C2–S3, C4–H5; formed C1–H5; activation energy 37.8 kcal/mol, ΔE 24.4 kcal/mol

CS[C@@:2](C)(C#[CH:1])[O:3][C@@H:4](C)Cl → CS[C:2](C)=C=[CH2:1].C[C:4](Cl)=[O:3] (fragmentation): broken C2–O3, C4–H5; formed C1–H5; activation energy 44.0 kcal/mol, ΔE -8.2 kcal/mol